Easiest reactions found, calculated (gas phase, no zero-point energy; products apart; closed-shell steps only)

reaction, barrier, reaction energy (kJ/mol)
NC(=O)CC(=O)C[O-] >> NC(=O)CC1([O-])CO1  10 ± 2  7 ± 2
NC(=O)CC(=O)C[O-] >> N/C([O-])=C\C(=O)CO  26 ± 2  -97 ± 2
NC(=O)CC(=O)C[O-] >> NC(=O)C/C([O-])=C\O  164 ± 2  -24 ± 2
NC1(N)ONCC1O >> N=C(N)C(O)CNO  186 ± 2  1 ± 2
NC1(N)ONCC1O >> N.NC1=C(O)CNO1  297 ± 2  103 ± 2
NC1(N)ONCC1O >> NC1(N)C=CNO1.O  332 ± 2  53 ± 2
NC1(N)ONCC1O >> NC(N)ONCC=O  387 ± 2  48 ± 2
C[C@H]1CC(=O)[Si@@H]1Br >> C=CC.O=C=[SiH]Br  165 ± 2  149 ± 2
C[C@H]1CC(=O)[Si@@H]1Br >> C[C@H]1C[C]O[Si@@H]1Br  190 ± 2  54 ± 2
C[C@H]1CC(=O)[Si@@H]1Br >> CC(C)[Si](Br)=C=O  233 ± 2  29 ± 2
C[C@H]1CC(=O)[Si@@H]1Br >> C=CC/C(O)=[SiH]\Br  260 ± 2  144 ± 2
CC1=C[C@H]2[C@@H](Br)O[C@@H]12 >> CC1=C[C@H](C=O)[C@@H]1Br  108 ± 2  -82 ± 2
CC1=C[C@H]2[C@@H](Br)O[C@@H]12 >> CC1=COC(Br)C=C1  166 ± 9  -150 ± 2
CC1=C[C@H]2[C@@H](Br)O[C@@H]12 >> CC1=CC=C1.O=CBr  200 ± 2  161 ± 2
CC1=C[C@H]2[C@@H](Br)O[C@@H]12 >> C/C(C=O)=C/C=C\Br  225 ± 2  -121 ± 2
C=CC(C)(O)/C(O)=C/N >> C[C@H]1[C@@H](N)C(=O)[C@]1(C)O  151 ± 3  -25 ± 3
C=CC(C)(O)/C(O)=C/N >> C[C@]1(O)CC[C@@H](N)C1=O  237 ± 9  -108 ± 3
C=CC(C)(O)/C(O)=C/N >> C[C@@H]1[C@@](C)(O)[C@@]1(O)C=N  281 ± 3  16 ± 3
C=CC(C)(O)/C(O)=C/N >> C=C.CC(=O)/C(O)=C/N  357 ± 3  11 ± 3
C=CC(C)(O)/C(O)=C/N >> C.C=CC(=O)/C(O)=C/N  363 ± 3  -10 ± 3
Cc1ccc(C([O-])C(=O)CC2CC2)cc1 >> Cc1ccc(C([O-])(C=O)CC2CC2)cc1  81 ± 3  2 ± 3
C/N=C1\CC(O)P1 >> C/N=C(/P)CC=O  186 ± 2  -16 ± 2
C/N=C1\CC(O)P1 >> C=C(NC)PC=O  188 ± 2  -23 ± 2
C/N=C1\CC(O)P1 >> C=CO.CN=C=P  196 ± 3  81 ± 2
C/N=C1\CC(O)P1 >> C/N=C1\CC=P1.O  204 ± 2  40 ± 2
C/N=C1\CC(O)P1 >> CNC1=PC(O)C1  236 ± 2  -39 ± 2
C/N=C1\CC(O)P1 >> C/N=C1\C=CP1.O  264 ± 2  50 ± 2
C=C(Cl)C1(C(F)CC)CC1 >> C=C(Cl)C1(/C=C/C)CC1.F  251 ± 3  62 ± 3
C=C(Cl)C1(C(F)CC)CC1 >> C[C@H]1[C@H](F)C2(CC2)[C@@]1(C)Cl  278 ± 9  1 ± 3
C=C(Cl)C1(C(F)CC)CC1 >> C=C[C@H](C(=C)Cl)[C@@H](F)CC  282 ± 3  -12 ± 3
FC[C@H]1CN=N[C@@H]1F >> F.FCC1C=NN=C1  276 ± 2  28 ± 2
CC1(C)NCOCO1 >> C=O.C=O.CC(C)=N  197 ± 2  181 ± 2
CC1(C)NCOCO1 >> C=C(C)NCOCO  225 ± 3  55 ± 2
CC1(C)NCOCO1 >> C=C(C)OCOCN  328 ± 2  71 ± 2
CC1(C)NCOCO1 >> C.CC1=NCOCO1  393 ± 2  36 ± 2
N/C=N\C(O)CF >> N=C/N=C/CF.O  139 ± 2  89 ± 2
N/C=N\C(O)CF >> N=CN.O=CCF  197 ± 2  73 ± 2
N/C=N\C(O)CF >> N=C/N=C(/O)CF.[H][H]  248 ± 2  126 ± 2
N/C=N\C(O)CF >> CF.N=C/N=C/O  265 ± 2  79 ± 2
N/C=N\C(O)CF >> C=C(O)/N=C\N.F  266 ± 2  29 ± 2
N/C=N\C(O)CF >> NC(O)/N=C/CF  281 ± 2  33 ± 2
CC(C)[C@H](C)[C@@H](Br)ON >> Br.C/C(=C/ON)C(C)C  147 ± 3  91 ± 3
CC(C)[C@H](C)[C@@H](Br)ON >> CC(C)[C@H](ON)[C@H](C)Br  258 ± 3  7 ± 3